[R]C[Si](C)(C)Cl with hydrogen bromide: calculated barriers for 8 substituents R (electronic energies, gas phase; relative to separate molecules; lowest routes found; ±0.03 eV)

R = mercapto: Br.C[Si](C)(Cl)CS → CS.C[Si](C)(Cl)Br

barrier, eV
Br.C[Si](C)(Cl)Cc1cccs1 → C[Si](C)(Cl)Br.Cc1cccs1: 1.54
Br.C[Si](C)(Cl)CCO → CCO.C[Si](C)(Cl)Br: 1.58
Br.C=CCC[Si](C)(C)Cl → C=CCC.C[Si](C)(Cl)Br: 1.71
Br.CC[Si](C)(C)Cl → CC.C[Si](C)(Cl)Br: 1.73
Br.C[Si](C)(Cl)CCCO → CCCO.C[Si](C)(Cl)Br: 1.76
Br.C[Si](C)(Cl)CS → CS.C[Si](C)(Cl)Br: 1.87
Br.C[Si](C)(Cl)CC=O → CC=O.C[Si](C)(Cl)Br: 1.98
Br.COC(=O)C[Si](C)(C)Cl → COC(C)=O.C[Si](C)(Cl)Br: 2.10